Calculated relative energies of isomers, kJ/mol (gas phase, electronic energies; best shapes found; machine-learned potential, ±3 kJ/mol)

C/C(=N\F)N(C)CN=O  0
C=[N+]([O-])N(F)/C(C)=N\C  104
C=NON(F)/C(C)=N\C  114